Lowest calculated barriers found (electronic energies, gas phase; products apart; closed-shell steps only)

From CP(C)(=O)CC(=O)CCc1ccccc1

| product | barrier (kcal/mol) | reaction energy (kcal/mol) |
|---|---|---|
| C=P(C)(O)CC(=O)CCc1ccccc1 | 60.2 ± 1.1 | 37.6 ± 1.1 |

From CC(C)(C)CC(=O)CCF

| product | barrier (kcal/mol) | reaction energy (kcal/mol) |
|---|---|---|
| C=CC(=O)CC(C)(C)C.F | 59.0 ± 0.7 | 12.2 ± 0.7 |
| C=C(C)C.C=C(O)CCF | 60.7 ± 0.7 | 33.1 ± 0.7 |
| CC(C)(C)C/C(O)=C/CF | 66.7 ± 0.7 | 9.3 ± 0.7 |
| CC(C)(C)/C=C(\O)CCF | 72.4 ± 0.7 | 10.4 ± 0.7 |
| C=CF.CC(C)(C)CC=O | 82.8 ± 0.7 | 30.1 ± 0.7 |
| CC(C)(C)C=C=O.CCF | 87.4 ± 0.7 | 26.4 ± 0.7 |
| CC(C)(C)C.O=C=CCF | 94.2 ± 0.7 | 27.0 ± 0.7 |
| C.CC(C)=CC(=O)CCF | 95.4 ± 0.7 | 17.4 ± 0.7 |

From C=CCC(=O)CP(C)C

| product | barrier (kcal/mol) | reaction energy (kcal/mol) |
|---|---|---|
| C[C@H]1CC(=O)[C@@H]1P(C)C | 64.1 ± 2.1 | -1.0 ± 0.6 |
| C=C/C=C(\O)CP(C)C | 68.9 ± 0.7 | 5.3 ± 0.6 |

From CC(=O)CC(=O)CC(C)C

| product | barrier (kcal/mol) | reaction energy (kcal/mol) |
|---|---|---|
| C=C(C)O.CC(C)C=C=O | 56.6 ± 0.4 | 39.1 ± 0.4 |
| CC(=O)/C=C(/O)CC(C)C | 59.6 ± 0.4 | 6.5 ± 0.4 |
| CC(=O)/C=C(\O)CC(C)C | 60.5 ± 0.4 | -3.9 ± 0.4 |
| C/C(O)=C\C(=O)CC(C)C | 61.0 ± 0.4 | 6.6 ± 0.4 |
| C/C(O)=C/C(=O)CC(C)C | 62.4 ± 0.4 | -3.8 ± 0.4 |
| C=C(O)CC(=O)CC(C)C | 70.8 ± 0.4 | 11.4 ± 0.4 |
| CC(C)=O.CC(C)C=C=O | 88.3 ± 0.4 | 28.1 ± 0.4 |

From NCCC(=O)CS

| product | barrier (kcal/mol) | reaction energy (kcal/mol) |
|---|---|---|
| NCCC1(O)CS1 | 37.4 ± 0.5 | 8.5 ± 0.5 |
| C=C(O)CS.C=N | 44.5 ± 0.5 | 32.8 ± 0.5 |
| NC/C=C(\O)CS | 48.4 ± 0.5 | 6.0 ± 0.5 |
| N=CCC(O)CS | 58.4 ± 0.5 | 5.3 ± 0.5 |
| NCC/C(O)=C\S | 65.4 ± 0.5 | 6.5 ± 0.5 |
| CCN.O=C1CS1 | 72.3 ± 0.5 | 28.1 ± 0.5 |
| C=S.NCCC=O | 76.8 ± 2.1 | 32.2 ± 0.5 |
| CS.O=C1CCN1 | 84.1 ± 0.5 | 13.4 ± 0.5 |

From CC(=O)CC(F)(F)F

| product | barrier (kcal/mol) | reaction energy (kcal/mol) |
|---|---|---|
| C/C(O)=C/C(F)(F)F | 66.7 ± 0.6 | 7.5 ± 0.6 |
| C=C(F)F.CC(=O)F | 68.9 ± 0.6 | 24.9 ± 0.6 |
| C=C(O)CC(F)(F)F | 69.5 ± 0.6 | 10.3 ± 0.6 |
| CC(=O)C=C(F)F.F | 71.0 ± 0.6 | 27.7 ± 0.6 |
| C.O=C=CC(F)(F)F | 92.5 ± 0.6 | 27.0 ± 0.6 |
| C=C=O.CC(F)(F)F | 93.0 ± 0.6 | 22.9 ± 0.6 |
| CC(=O)C(F)(F)CF | 107.8 ± 0.6 | 16.8 ± 0.6 |
| CC(=O)C(F)C(F)F | 107.9 ± 0.6 | 15.7 ± 0.6 |

From CCCC(C)=O

| product | barrier (kcal/mol) | reaction energy (kcal/mol) |
|---|---|---|
| C=C.C=C(C)O | 63.0 ± 0.3 | 36.7 ± 0.2 |
| C=C(O)CCC | 68.5 ± 0.3 | 11.4 ± 0.2 |
| CC/C=C(/C)O | 72.6 ± 0.2 | 10.6 ± 0.2 |
| C=CC.CC=O | 79.4 ± 0.3 | 30.0 ± 0.2 |
| C=CC.C[C]O | 88.3 ± 0.2 | 80.9 ± 0.2 |
| C.CCC=C=O | 88.8 ± 0.2 | 26.8 ± 0.3 |
| C=C=O.CCC | 89.9 ± 0.2 | 28.1 ± 0.2 |
| C=C(C)OCC | 92.7 ± 0.2 | 17.9 ± 0.2 |

From COCC(=O)CS

| product | barrier (kcal/mol) | reaction energy (kcal/mol) |
|---|---|---|
| COCC1(O)CS1 | 37.9 ± 0.5 | 7.0 ± 0.5 |
| COC/C(O)=C/S | 46.0 ± 0.5 | 5.5 ± 0.5 |
| C=C(O)CS.C=O | 61.5 ± 0.5 | 16.7 ± 0.5 |
| COC/C(O)=C\S | 66.3 ± 0.5 | 8.2 ± 0.5 |
| CO/C=C(/O)CS | 69.6 ± 0.5 | 9.0 ± 0.5 |
| COC.O=C1CS1 | 70.5 ± 0.5 | 27.2 ± 0.5 |
| C=S.COCC=O | 76.7 ± 2.1 | 32.8 ± 0.5 |

From CC(C)(C)CC(=O)CN

| product | barrier (kcal/mol) | reaction energy (kcal/mol) |
|---|---|---|
| CC(C)(C)CC1(O)CN1 | 65.3 ± 0.6 | 22.3 ± 0.6 |
| CC(C)(C)C(C=O)CN | 77.4 ± 0.7 | 7.9 ± 0.6 |
| C=N.CC(C)(C)CC=O | 94.3 ± 2.1 | 28.6 ± 0.6 |

From COCC(=O)COP(=O)(O)O

| product | barrier (kcal/mol) | reaction energy (kcal/mol) |
|---|---|---|
| COC/C(O)=C/OP(=O)(O)O | 38.4 ± 0.8 | 10.2 ± 0.8 |
| CO/C=C(\O)COP(=O)(O)O | 40.6 ± 0.8 | 9.1 ± 0.8 |
| COCC1(O)COP(=O)(O)O1 | 48.6 ± 0.8 | 1.3 ± 0.8 |
| C=C(O)COP(=O)(O)O.C=O | 64.0 ± 0.8 | 18.2 ± 0.8 |
| CO/C=C(/O)COP(=O)(O)O | 71.7 ± 0.8 | 13.5 ± 0.8 |

From CC(=O)CC(=O)C[N+](=O)[O-]

| product | barrier (kcal/mol) | reaction energy (kcal/mol) |
|---|---|---|
| C=[N+]([O-])OC(=O)CC(C)=O | 50.2 ± 0.7 | 10.6 ± 0.7 |
| C=[N+]([O-])O.CC(=O)C=C=O | 57.4 ± 0.7 | 33.6 ± 0.7 |
| CC(=O)CC(=O)/C=[N+](/[O-])O | 60.3 ± 0.7 | 5.4 ± 0.7 |
| CC(=O)CC(=O)/C=[N+](\[O-])O | 61.8 ± 0.7 | 7.7 ± 0.7 |
| CC(=O)CC(=O)CON=O | 65.0 ± 0.7 | 0.7 ± 0.7 |
| CC1(ON=O)CC(=O)CO1 | 68.5 ± 0.8 | -2.4 ± 0.7 |

From O=C(CS)Cc1ccc(Cl)cc1

| product | barrier (kcal/mol) | reaction energy (kcal/mol) |
|---|---|---|
| O=C1CSC2(C=CC(Cl)=CC2)C1 | 60.5 ± 2.2 | 14.9 ± 0.8 |
| O=C1CS[C@H]2C=C(Cl)C=C[C@@H]2C1 | 67.6 ± 2.2 | 16.1 ± 0.8 |
| C=S.O=CCc1ccc(Cl)cc1 | 75.1 ± 2.2 | 32.3 ± 0.8 |
| C=C1C=CC(Cl)=CC1.O=C=CS | 76.4 ± 0.9 | 59.1 ± 0.8 |
| SC[C@H]1C=C2C=CC(Cl)=C[C@@H]2O1 | 79.0 ± 0.8 | 34.8 ± 0.8 |